Computed reactions and barriers (gas phase, no zero-point energy; reactants and products apart; closed-shell steps only; machine-learned potential, ±2 kJ/mol)

reactant: B[CH:1](C#[CH:2])[B:3](C#C)[NH2:4]
product: B[CH:1]=C=[CH2:2].C#C[B:3]=[NH:4]
bonds: broken C1–B3, N4–H5; formed C2–H5
reaction energy: 143 kJ/mol
barrier: 222 kJ/mol

---

reactant: CNC(S)[CH:1]=[O:2].OC=[C:4]=C=[NH:3]
product: CN[C@@H](S)[C@H:1]([OH:2])/[C:4](C#[N:3])=C/O
bonds: broken N3–H5; formed C1–C4, O2–H5
reaction energy: -230 kJ/mol
barrier: 43 kJ/mol

reactant: CNC(S)[CH:1]=[O:2].N=[C:3]=C=[CH:4]O
product: CNC(S)[CH2:1][O:2][C:3](=N)C#[C:4]O
bonds: broken C4–H5; formed C1–H5, O2–C3
reaction energy: -44 kJ/mol
barrier: 159 kJ/mol

---

reactant: O=[C:1]1N=[CH:2]C[BH:3][O:4]1
product: O=[C:1]=N[CH2:2]C[B:3]=[O:4]
bonds: broken C1–O4, B3–H5; formed C2–H5
reaction energy: -61 kJ/mol
barrier: 283 kJ/mol

reactant: B1OC(=[O:1])N=C[CH2:2]1
product: B1OC([OH:1])=NC=[CH:2]1
bonds: broken C2–H3; formed O1–H3
reaction energy: -29 kJ/mol
barrier: 294 kJ/mol

reactant: O=C1N=[CH:1][CH2:2]BO1
product: O=C([N+]#[C-:1])OB[CH3:2]
bonds: broken C1–C2, C1–H3; formed C2–H3
reaction energy: 105 kJ/mol
barrier: 331 kJ/mol